Computed reactions, easiest found (electronic energies, gas phase; products apart; ±0.5 kcal/mol)

reaction, reaction energy, barrier (kcal/mol)
C=C(C)C(C)(CO)/C(O)=C/C>>CC(C)=C(C)CO.CC=C=O  19.0  42.0
C=C(C)C(C)(CO)/C(O)=C/C>>C/C=C(\O)C(C)=C(C)C.C=O  18.6  43.1
C=C(C)C(C)(CO)/C(O)=C/C>>C=C(C)C(C)(CO)C(=O)CC  -12.1  64.0
C=C(C)C(C)(CO)/C(O)=C/C>>C=C(C)C(C)CO.CC=C=O  18.2  92.6